Computed reactions, easiest found (gas phase, no zero-point energy; relative to separate molecules; closed-shell steps only; from a machine-learned potential, ±1 kcal/mol)

Reactant: N[C@@H]1C[C@@]1(F)Br.O=C1CC2=CNN12
Product: O[C@@]1(N[C@@H]2C[C@@]2(F)Br)CC2=CNN21
Reaction energy: -2.6 kcal/mol
Barrier: 46.1 kcal/mol